Calculated reactions, lowest barriers found (gas phase, electronic energies; reactants and products apart; closed-shell steps only; ±3 kJ/mol)

From C=C1C(=O)SC(=O)C1=O
- O=C1SC(=O)C2=C1CO2: barrier 249 kJ/mol, ΔE = 151 kJ/mol
- O=C1SC2=C(CO2)C1=O: barrier 250 kJ/mol, ΔE = 169 kJ/mol
- C=C1C(=O)OC(=S)C1=O: barrier 251 kJ/mol, ΔE = 31 kJ/mol
- C=C1C(=O)C(=O)OC1=S: barrier 267 kJ/mol, ΔE = 38 kJ/mol
- O=C=C1COC(=S)C1=O: barrier 287 kJ/mol, ΔE = 83 kJ/mol


From F/C=C/C(=S)S.N=C[C@@H]1[C@H]2CN12
- F[C@H]1C=C(S)SN[C@H]1[C@@H]1[C@H]2CN12: barrier 88 kJ/mol, ΔE = -91 kJ/mol


From CC(=C(N)N)C(C)C(C)(C)N
- CC(C)=N.CCC(C)=C(N)N: barrier 401 kJ/mol, ΔE = 72 kJ/mol